Computed reactant, transition state and product (gas phase, no zero-point energy; ±2 kJ/mol)

CCC(F)/N=C\O → CC/C=N/C=O.F (loss of hydrogen fluoride)

15
reactant, positions in Å
C 0.58 -0.12 -1.63
C 0.59 -1.17 -0.54
C 0.15 -0.63 0.81
F 1.14 0.32 1.22
N -1.16 -0.11 0.76
C -1.49 1.09 0.97
O -0.72 2.15 1.29
H 1.26 0.69 -1.40
H -0.42 0.30 -1.76
H 0.88 -0.56 -2.58
H -0.08 -1.99 -0.78
H 1.59 -1.59 -0.41
H 0.20 -1.40 1.58
H -2.53 1.37 0.90
H 0.19 1.84 1.36

15
transition state, 76 kJ/mol above the reactant
C 0.50 -0.30 -1.80
C 0.55 -1.19 -0.56
C -0.10 -0.58 0.63
F 1.30 0.74 1.11
N -1.18 0.15 0.50
C -1.45 1.22 1.18
O -0.58 1.96 1.74
H 1.02 0.63 -1.61
H -0.53 -0.08 -2.08
H 0.99 -0.80 -2.64
H 0.04 -2.14 -0.74
H 1.58 -1.43 -0.28
H 0.10 -1.04 1.59
H -2.49 1.56 1.21
H 0.43 1.46 1.51

15
product, 5 kJ/mol relative to the reactant
C 0.18 -0.57 -2.08
C 0.42 -1.18 -0.71
C -0.19 -0.42 0.42
F 1.93 1.04 1.96
N -0.87 0.64 0.24
C -1.30 1.37 1.33
O -0.56 1.84 2.18
H 0.62 0.42 -2.13
H -0.88 -0.48 -2.28
H 0.63 -1.20 -2.85
H 0.03 -2.21 -0.66
H 1.48 -1.27 -0.48
H -0.02 -0.81 1.43
H -2.37 1.58 1.33
H 1.08 1.41 2.08

Changing bonds at start, saddle and product (Å; atoms numbered as listed): C3-F4 1.43, 1.98, 3.00; O7-H15 0.97, 1.15, 1.70; F4-H15 1.80, 1.20, 0.94


C=C1CCC(Cl)CC1 → C=C1CC=CCC1.Cl (loss of hydrogen chloride)

19
reactant, positions in Å
C -2.10 -1.43 0.07
C -1.01 -0.66 0.04
C -1.08 0.84 0.24
C 0.07 1.51 -0.51
C 1.41 1.08 0.08
Cl 2.69 1.29 -1.17
C 1.39 -0.36 0.58
C 0.38 -1.20 -0.19
H -2.02 -2.51 -0.05
H -3.09 -1.02 0.21
H -2.04 1.22 -0.10
H -1.00 1.07 1.30
H 0.03 1.21 -1.56
H -0.01 2.60 -0.49
H 1.71 1.75 0.88
H 1.11 -0.35 1.64
H 2.39 -0.79 0.52
H 0.62 -1.15 -1.26
H 0.43 -2.25 0.10

19
transition state, 217 kJ/mol above the reactant
C -2.04 -1.50 0.35
C -1.02 -0.67 0.11
C -1.22 0.83 0.10
C 0.06 1.63 -0.03
C 1.30 1.07 0.30
Cl 2.09 1.03 -2.21
C 1.43 -0.37 0.56
C 0.37 -1.17 -0.18
H -1.90 -2.57 0.35
H -3.03 -1.12 0.54
H -1.90 1.11 -0.71
H -1.71 1.13 1.03
H 0.56 1.49 -1.13
H -0.02 2.71 0.05
H 2.16 1.71 0.40
H 1.28 -0.47 1.65
H 2.44 -0.71 0.33
H 0.59 -1.06 -1.25
H 0.44 -2.23 0.07

19
product, 44 kJ/mol relative to the reactant
C -1.99 -1.37 0.82
C -1.05 -0.64 0.21
C -1.22 0.82 -0.09
C 0.01 1.61 0.24
C 1.19 1.04 0.55
Cl 1.64 1.21 -2.99
C 1.41 -0.44 0.56
C 0.29 -1.19 -0.18
H -1.83 -2.42 1.03
H -2.93 -0.93 1.11
H -1.45 0.95 -1.16
H -2.08 1.22 0.45
H 1.31 1.38 -1.75
H -0.07 2.69 0.25
H 2.02 1.68 0.81
H 1.47 -0.79 1.59
H 2.37 -0.67 0.10
H 0.43 -1.05 -1.25
H 0.34 -2.26 0.03

Changing bonds at start, saddle and product (Å; atoms numbered as listed): C4-H13 1.09, 1.22, 2.39; C5-Cl6 1.80, 2.64, 3.56; Cl6-H13 2.69, 1.93, 1.29